Easiest reactions found, calculated (gas phase, no zero-point energy; products apart; closed-shell steps only; from a machine-learned potential, ±0.9 kJ/mol)

From O[SiH2]Cl

| product | reaction energy (kJ/mol) | barrier (kJ/mol) |
|---|---|---|
| Cl.O=[SiH2] | 294 | 268 |
| O=[SiH]Cl.[H][H] | 199 | 277 |